[1,5] hydrogen shift, calculated barrier and reaction energy (gas phase, no zero-point energy; closed-shell steps only; from a machine-learned potential, ±0.6 kcal/mol)

(barrier, reaction energy; kcal/mol)
- C=CC/C(C)=N/C(C)=C\C → C=CCC(=C)/N=C(/C)CC: 46, 2
- C=C(CC)C1=C(C)NO1 → C=C1NO/C1=C(/C)CC: 47, 0
- CPCC(=O)C(C)=C(C)C → C=C(C)/C(C)=C(\O)CPC: 63, 9
- CC(C)=C(C)C#CC=N → CC(=C=C=C=N)C(C)C: 73, 15
- COC1=CN=C(C)CC1 → COC1=CCC(C)N=C1: 50, 4
- C/C(Cl)=C(/C)C1=C(O)C1 → C=C(Cl)/C(C)=C1/CC1O: 46, -9